Calculated reactions, lowest barriers found (gas phase, electronic energies; relative to separate molecules; machine-learned potential)

reactant: Cc1ccco1.c1ccoc1
product: C[C@@]12C=C[C@@H](O1)[C@@H]1C=CO[C@@H]12
barrier: 30.4 ± 0.5 kcal/mol
reaction energy: 2.3 ± 0.5 kcal/mol

reactant: Cc1ccco1.c1ccoc1
product: C[C@@H]1C=C[C@@H](c2ccco2)O1
barrier: 51.8 ± 0.5 kcal/mol
reaction energy: -4.3 ± 0.4 kcal/mol

reactant: Cc1ccco1.c1ccoc1
product: C=C1OC=C[C@@H]1[C@H]1CC=CO1
barrier: 53.0 ± 0.5 kcal/mol
reaction energy: 9.5 ± 0.5 kcal/mol

reactant: Cc1ccco1.c1ccoc1
product: Cc1occc1C1C=CCO1
barrier: 57.4 ± 0.5 kcal/mol
reaction energy: -3.8 ± 0.5 kcal/mol

reactant: Cc1ccco1.c1ccoc1
product: C[C@@H]1C=C[C@@H](c2ccoc2)O1
barrier: 57.9 ± 0.5 kcal/mol
reaction energy: -3.0 ± 0.4 kcal/mol

---

reactant: c1ccc(Oc2ccco2)cc1.c1ccoc1
product: C1=C[C@@H]2[C@@H]3C=C[C@@H](C(Oc4ccco4)=C3)[C@@H]2O1
barrier: 43.9 ± 0.7 kcal/mol
reaction energy: 15.5 ± 0.7 kcal/mol

reactant: c1ccc(Oc2ccco2)cc1.c1ccoc1
product: c1coc(O[C@H]2C=C[C@H](c3ccco3)C=C2)c1
barrier: 62.1 ± 0.8 kcal/mol
reaction energy: 10.0 ± 0.7 kcal/mol

---

reactant: N#Cc1ccc(-c2ccco2)cc1.c1ccoc1
product: N#Cc1ccc(C2=C[C@@H]3[C@H](O2)[C@@H]2C=C[C@H]3O2)cc1
barrier: 28.7 ± 1.3 kcal/mol
reaction energy: 2.7 ± 1.3 kcal/mol

---

reactant: COCc1ccco1.c1ccoc1
product: COC[C@@]12OC=C[C@@H]1[C@H]1C=C[C@@H]2O1
barrier: 32.3 ± 0.6 kcal/mol
reaction energy: 1.2 ± 0.5 kcal/mol

reactant: COCc1ccco1.c1ccoc1
product: CO/C=C1\OC=C[C@@H]1[C@@H]1C=COC1
barrier: 49.4 ± 0.5 kcal/mol
reaction energy: 10.9 ± 0.5 kcal/mol

reactant: COCc1ccco1.c1ccoc1
product: COC[C@@H]1C=C[C@@H](c2ccco2)O1
barrier: 52.4 ± 0.6 kcal/mol
reaction energy: -5.8 ± 0.5 kcal/mol

reactant: COCc1ccco1.c1ccoc1
product: CO/C=C1/OC=C[C@@H]1[C@H]1CC=CO1
barrier: 52.6 ± 0.6 kcal/mol
reaction energy: 7.6 ± 0.5 kcal/mol

reactant: COCc1ccco1.c1ccoc1
product: CO[C@@H](c1ccco1)[C@@H]1CC=CO1
barrier: 93.9 ± 0.5 kcal/mol
reaction energy: -9.3 ± 0.5 kcal/mol

---

reactant: O=Cc1ccco1.c1ccoc1
product: C1=C[C@@H]2O[C@H]1O[C@@H]2c1ccco1
barrier: 27.3 ± 0.5 kcal/mol
reaction energy: 5.5 ± 0.5 kcal/mol

reactant: O=Cc1ccco1.c1ccoc1
product: O=Cc1ccc(C2C=CCO2)o1
barrier: 50.7 ± 0.5 kcal/mol
reaction energy: -5.2 ± 0.5 kcal/mol

reactant: O=Cc1ccco1.c1ccoc1
product: O=C[C@@H]1C=C[C@@H](c2ccoc2)O1
barrier: 56.1 ± 0.5 kcal/mol
reaction energy: -0.9 ± 0.5 kcal/mol

reactant: O=Cc1ccco1.c1ccoc1
product: O=C=C1OC=C[C@@H]1[C@H]1C=COC1
barrier: 65.9 ± 0.5 kcal/mol
reaction energy: 25.6 ± 0.5 kcal/mol

---

reactant: CC(=O)Oc1ccco1.c1ccoc1
product: CC(=O)OC1=C[C@@H]2[C@H](O1)[C@H]1C=C[C@@H]2O1
barrier: 29.9 ± 0.6 kcal/mol
reaction energy: -1.2 ± 0.6 kcal/mol

reactant: CC(=O)Oc1ccco1.c1ccoc1
product: CC(=O)O[C@@]12OC=C[C@@H]1[C@H]1C=C[C@@H]2O1
barrier: 30.8 ± 0.6 kcal/mol
reaction energy: -4.7 ± 0.6 kcal/mol

reactant: CC(=O)Oc1ccco1.c1ccoc1
product: CC(=O)Oc1occc1C1C=CCO1
barrier: 55.0 ± 0.6 kcal/mol
reaction energy: -4.1 ± 0.6 kcal/mol

---

reactant: FC(F)(F)c1ccco1.c1ccoc1
product: FC(F)(F)[C@@]12C=C[C@@H](O1)[C@H]1OC=C[C@H]12
barrier: 30.3 ± 1.0 kcal/mol
reaction energy: -0.2 ± 1.0 kcal/mol

reactant: FC(F)(F)c1ccco1.c1ccoc1
product: FC(F)(F)[C@@]12C=C[C@@H](O1)[C@H]1C=CO[C@H]12
barrier: 31.6 ± 1.0 kcal/mol
reaction energy: 1.1 ± 1.0 kcal/mol

reactant: FC(F)(F)c1ccco1.c1ccoc1
product: FC(F)(F)c1ccc(C2C=CCO2)o1
barrier: 51.8 ± 1.0 kcal/mol
reaction energy: -5.2 ± 1.0 kcal/mol

reactant: FC(F)(F)c1ccco1.c1ccoc1
product: FC(F)(F)[C@@H]1C=C[C@@H](c2ccoc2)O1
barrier: 55.7 ± 1.0 kcal/mol
reaction energy: -8.6 ± 1.0 kcal/mol

reactant: FC(F)(F)c1ccco1.c1ccoc1
product: FC(F)(F)C1(c2ccoc2)C=CCO1
barrier: 56.8 ± 1.0 kcal/mol
reaction energy: -7.6 ± 1.0 kcal/mol

reactant: FC(F)(F)c1ccco1.c1ccoc1
product: FC(F)(F)c1occc1C1C=CCO1
barrier: 57.5 ± 1.0 kcal/mol
reaction energy: -3.5 ± 1.0 kcal/mol

reactant: FC(F)(F)c1ccco1.c1ccoc1
product: FC(F)(F)c1occc1C1CC=CO1
barrier: 91.8 ± 1.0 kcal/mol
reaction energy: -6.6 ± 1.0 kcal/mol

---

reactant: COCc1ccco1.[N-]=[N+]=N
product: COC[C@@]12NN=N[C@@H]1C=CO2
barrier: 27.2 ± 0.8 kcal/mol
reaction energy: -13.2 ± 0.8 kcal/mol

reactant: COCc1ccco1.[N-]=[N+]=N
product: COCC1=C[C@@H]2NN=N[C@@H]2O1
barrier: 28.6 ± 0.8 kcal/mol
reaction energy: -10.5 ± 0.8 kcal/mol

reactant: COCc1ccco1.[N-]=[N+]=N
product: COC[C@@]12N=NN[C@@H]1C=CO2
barrier: 29.0 ± 0.8 kcal/mol
reaction energy: -11.4 ± 0.8 kcal/mol

reactant: COCc1ccco1.[N-]=[N+]=N
product: COCC1=CC(N=[N+]=[N-])CO1
barrier: 29.4 ± 0.8 kcal/mol
reaction energy: -2.1 ± 0.8 kcal/mol

reactant: COCc1ccco1.[N-]=[N+]=N
product: COCC1(N=[N+]=[N-])CC=CO1
barrier: 31.4 ± 0.8 kcal/mol
reaction energy: -5.3 ± 0.8 kcal/mol

reactant: COCc1ccco1.[N-]=[N+]=N
product: COCC1=CCC(N=[N+]=[N-])O1
barrier: 32.0 ± 0.8 kcal/mol
reaction energy: -4.7 ± 0.8 kcal/mol

reactant: COCc1ccco1.[N-]=[N+]=N
product: COCC1=C[C@@H]2[C@H](O1)N2N=N
barrier: 47.4 ± 0.8 kcal/mol
reaction energy: 28.5 ± 0.8 kcal/mol

---

reactant: Cc1ccco1.[N-]=[N+]=N
product: CC1=C[C@@H]2N=NN[C@@H]2O1
barrier: 27.1 ± 0.6 kcal/mol
reaction energy: -13.9 ± 0.6 kcal/mol

reactant: Cc1ccco1.[N-]=[N+]=N
product: CC1=C[C@@H]2NN=N[C@@H]2O1
barrier: 27.9 ± 0.6 kcal/mol
reaction energy: -11.0 ± 0.6 kcal/mol

reactant: Cc1ccco1.[N-]=[N+]=N
product: C[C@@]12NN=N[C@@H]1C=CO2
barrier: 28.2 ± 0.6 kcal/mol
reaction energy: -12.4 ± 0.7 kcal/mol

reactant: Cc1ccco1.[N-]=[N+]=N
product: CC1=CC(N=[N+]=[N-])CO1
barrier: 28.3 ± 0.6 kcal/mol
reaction energy: -2.9 ± 0.6 kcal/mol

reactant: Cc1ccco1.[N-]=[N+]=N
product: C[C@@H]1OC=C[C@H]1N=[N+]=[N-]
barrier: 31.8 ± 0.7 kcal/mol
reaction energy: -0.7 ± 0.6 kcal/mol

reactant: Cc1ccco1.[N-]=[N+]=N
product: C[C@@]12C=C[C@@H](O1)[N+](=N)[N-]2
barrier: 39.5 ± 0.7 kcal/mol
reaction energy: 21.6 ± 0.7 kcal/mol

---

reactant: Br.c1coc(C2CO2)c1
product: Br[C@@]1([C@@H]2CO2)C=CCO1
barrier: 20.5 ± 0.6 kcal/mol
reaction energy: -3.5 ± 0.6 kcal/mol

reactant: Br.c1coc(C2CO2)c1
product: Br[C@@H]1C=C[C@@H]([C@@H]2CO2)O1
barrier: 24.6 ± 0.6 kcal/mol
reaction energy: -2.4 ± 0.6 kcal/mol

reactant: Br.c1coc(C2CO2)c1
product: Br[C@@H]1C=C([C@@H]2CO2)OC1
barrier: 25.9 ± 0.6 kcal/mol
reaction energy: -3.7 ± 0.7 kcal/mol

reactant: Br.c1coc(C2CO2)c1
product: Br[C@@H]1C=CO[C@H]1[C@@H]1CO1
barrier: 28.9 ± 0.6 kcal/mol
reaction energy: -2.7 ± 0.6 kcal/mol

reactant: Br.c1coc(C2CO2)c1
product: Br[C@@H]1CC=C([C@H]2CO2)O1
barrier: 31.3 ± 0.7 kcal/mol
reaction energy: -4.3 ± 0.6 kcal/mol

reactant: Br.c1coc(C2CO2)c1
product: Br[C@@H]1C=CO[C@H]1[C@H]1CO1
barrier: 31.4 ± 0.6 kcal/mol
reaction energy: -2.5 ± 0.6 kcal/mol

reactant: Br.c1coc(C2CO2)c1
product: Br[C@@H]1CC=C([C@@H]2CO2)O1
barrier: 32.5 ± 0.6 kcal/mol
reaction energy: -4.1 ± 0.6 kcal/mol

---

reactant: Br.Sc1ccco1
product: SC1(Br)C=CCO1
barrier: 17.9 ± 0.5 kcal/mol
reaction energy: -1.1 ± 0.5 kcal/mol

reactant: Br.Sc1ccco1
product: S[C@@H]1C=C[C@@H](Br)O1
barrier: 23.3 ± 0.5 kcal/mol
reaction energy: -3.3 ± 0.5 kcal/mol

reactant: Br.Sc1ccco1
product: S[C@@H]1OC=C[C@H]1Br
barrier: 29.4 ± 0.5 kcal/mol
reaction energy: -3.3 ± 0.5 kcal/mol

reactant: Br.Sc1ccco1
product: SC1=CCC(Br)O1
barrier: 32.8 ± 0.5 kcal/mol
reaction energy: -4.6 ± 0.5 kcal/mol

---

reactant: Br.Fc1ccco1
product: FC1(Br)C=CCO1
barrier: 18.8 ± 0.5 kcal/mol
reaction energy: -9.4 ± 0.5 kcal/mol

reactant: Br.Fc1ccco1
product: FC1=CC(Br)CO1
barrier: 22.7 ± 0.5 kcal/mol
reaction energy: -7.1 ± 0.5 kcal/mol

reactant: Br.Fc1ccco1
product: F[C@@H]1C=C[C@@H](Br)O1
barrier: 25.7 ± 0.5 kcal/mol
reaction energy: -10.2 ± 0.5 kcal/mol

reactant: Br.Fc1ccco1
product: FC1(Br)CC=CO1
barrier: 29.1 ± 0.5 kcal/mol
reaction energy: -9.4 ± 0.5 kcal/mol

reactant: Br.Fc1ccco1
product: FC1=CCC(Br)O1
barrier: 34.8 ± 0.6 kcal/mol
reaction energy: -6.0 ± 0.5 kcal/mol